Easiest reactions found, calculated (gas phase, no zero-point energy; reactants and products apart; ±0.03 eV)

Start: [N-]=[N+]=NC(=O)c1ccccc1
  c1ccc(-c2nnno2)cc1   activation energy 0.81 eV   energy change +0.58 eV  (ring closure (ring of 5))
  N#N.O=C=Nc1ccccc1   activation energy 1.37 eV   energy change -2.31 eV  (loss of nitrogen)
  [N-]=[N+]=NC1C=CC=CC1=C=O   activation energy 2.56 eV   energy change +2.18 eV  ([3,3] sigmatropic shift)

---

Start: C#CCC=O.O=C=C1SC1Br
  O=CCC1=CC(=O)/C(=C\Br)S1   activation energy 0.76 eV   energy change -3.57 eV
  O=CC=C=CC(=O)[C@H]1S[C@H]1Br   activation energy 1.23 eV   energy change -2.09 eV  (addition)
  C#CCC(=O)[C@]1(C=O)S[C@@H]1Br   activation energy 1.42 eV   energy change -1.83 eV  (addition)